Easiest reactions found, calculated (gas phase, electronic energies; relative to separate molecules; from a machine-learned potential, ±0.8 kcal/mol)

{"reactant": "C/C=C/ONC.CSN1CC1S", "reactions_kcal_mol": [{"product": "CC[C@H](ONC)S[C@@H]1CN1SC", "barrier": 39.1, "reaction_energy": -25.7, "type": "addition"}]}